Calculated relative energies of isomers, kcal/mol (gas phase, electronic energies; best shapes found; from a machine-learned potential, ±0.6 kcal/mol)

CO[C@@H]1O[C@H](Cl)[C@H](C)O1  0.0
C[C@H]1CO[C@@H](OCCl)O1  1.0
C/C=C/OC(O)OCCl  10.6
C=CCOC(O)OCCl  14.2

---

CC(N)(N)C1CO1  0.0
C[C@]1(N)C[C@@H]1ON  37.5
C[C@]1([NH3+])[CH-][C@@H]1ON  106.3

---

CO/C=C\C#CCBr  0.0
CO/C=C/C#CCBr  0.4
C=C=C=CC(Br)OC  8.8
C=C=C1[C@H](Br)[C@H]1OC  23.3

---

C=C(C(C)=S)N(C)CN  0.0
C=C(S)C(=C)N(C)CN  2.1
C=C1SC1(C)N(C)CN  5.7
C[C-]1[S+]2NCN(C)C12C  41.3